Calculated relative energies of isomers, kJ/mol (gas phase, no zero-point energy; best shapes found; from a machine-learned potential)

C#CC1=C(C)CC=C1C  0
C=C=C1C(=C)CC=C1C  11 ± 2
C=C1CC2=C1C(C)=CC2  58 ± 2

C[C@@H]1CC(CO)=C(F)[C@@H]1N  0
C[C@@H]1C[C@@H](CO)[C@]2(F)N[C@H]12  31 ± 3
N[C@@H]1[C@H]2C[C@](CO)(C2)[C@H]1F  33 ± 3
C[C@@H]1C[C@]2(CO2)[C@H](F)[C@@H]1N  39 ± 3
C[C@@H]1C[C@@]2(CO2)[C@@H](F)[C@@H]1N  42 ± 3

C=CCCOP(=O)(OC)OC  0
COP12(OC)OCCC1CO2  109 ± 3
C=C1CCO[PH](OC)(OC)O1  179 ± 3
CO[PH]1(OC)OC=CCCO1  186 ± 3
C=CCC1OP1(O)(OC)OC  199 ± 3
C=CCCOP1(O)(OC)CO1  206 ± 3

C[C@@H]1C[C@@H](C=O)[SiH2]C1=O  0
C=C1CC(O)C[SiH2]C1=O  30 ± 3
CC(C)=C1O[SiH]1/C=C\O  43 ± 3
C=C(C)C(=O)[SiH2]CC=O  47 ± 3
C=C(C)C(=O)[SiH2]/C=C\O  56 ± 3
CC1COC=C[SiH2]C1=O  56 ± 3
C=C1CC(CO)[SiH2]C1=O  61 ± 3

COP(=O)(OC)OCCCl  0
COP1(O)(OC)OCC1Cl  157 ± 3
COP1(O)(OC)OC1CCl  194 ± 3
COP1(O)(OCCCl)CO1  196 ± 3

CCC(=O)SC  0
CSCC(C)=O  32 ± 2
CCC(=S)OC  58 ± 2
C/C=C(\O)SC  81 ± 2
C/C=C(/O)SC  85 ± 2
CSC1(O)CC1  124 ± 2